Calculated reactions, lowest barriers found (gas phase, electronic energies; products apart; from a machine-learned potential)

reaction, barrier, reaction energy (kcal/mol)
C=CNC/C=C(\C)S[SiH3] >> C=CC(C)(CC=N)S[SiH3]  36.4 ± 0.6  -6.3 ± 0.6
C=CNC/C=C(\C)S[SiH3] >> C=CNCC([SiH3])C(C)=S  39.1 ± 0.6  7.7 ± 0.6
C=CNC/C=C(\C)S[SiH3] >> C=CNC/C=C\C.[SiH2]=S  60.9 ± 2.1  19.2 ± 0.6